Calculated reactions (gas phase, electronic energies; relative to separate molecules; from a machine-learned potential)

C/[CH:2]=[CH:1]\OC(F)(F)F.CC[OH:3]>>CC[O:3][CH:2](C)[CH2:1]OC(F)(F)F
broken O3-H4; formed C1-H4, C2-O3
barrier 222 ± 3 kJ/mol

C/[CH:2]=[CH:1]\OC(F)(F)F.CC[OH:3]>>CC[O:3][CH:1](OC(F)(F)F)[CH2:2]C
broken O3-H4; formed C1-O3, C2-H4
barrier 225 ± 3 kJ/mol

C/C=[CH:1]\[O:2]C(F)(F)F.CC[OH:3]>>C/C=[CH:1]\[O:3]CC.FC(F)(F)[OH:2]
broken C1-O2, O3-H4; formed C1-O3, O2-H4
barrier 231 ± 3 kJ/mol

C/[CH:2]=[CH:1]\OC(F)(F)F.C[CH2:3]O>>C[CH2:2][C@H:1](OC(F)(F)F)[C@@H:3](C)O
broken C3-H4; formed C1-C3, C2-H4
barrier 383 ± 3 kJ/mol

C/[CH:2]=[CH:1]\OC(F)(F)F.OC[CH3:3]>>C[CH2:2][CH:1](OC(F)(F)F)[CH2:3]CO
broken C3-H4; formed C1-C3, C2-H4
barrier 407 ± 3 kJ/mol

Fc1ccc(/C=C/[CH:2]=[CH2:1])cc1.[BrH:3]>>Fc1ccc(/C=C/[CH:2]([CH3:1])[Br:3])cc1
broken Br3-H4; formed C1-H4, C2-Br3
barrier 106 ± 4 kJ/mol

Fc1ccc(/[CH:2]=C/C=[CH2:1])cc1.[BrH:3]>>Fc1ccc([CH:2](/C=C/[CH3:1])[Br:3])cc1
broken Br3-H4; formed C1-H4, C2-Br3
barrier 113 ± 4 kJ/mol

C=C/[CH:1]=C/c1ccc(F)c[cH:2]1.[BrH:3]>>C=C[CH2:1]/C=C1/C=CC(F)=C[CH:2]1[Br:3]
broken Br3-H4; formed C1-H4, C2-Br3
barrier 120 ± 4 kJ/mol

C=C/[CH:1]=[CH:2]/c1ccc(F)cc1.[BrH:3]>>C=C[CH2:1][CH:2](c1ccc(F)cc1)[Br:3]
broken Br3-H4; formed C1-H4, C2-Br3
barrier 137 ± 4 kJ/mol

C=C/[CH:1]=[CH:2]/c1ccc(F)cc1.[BrH:3]>>C=C[CH:1]([CH2:2]c1ccc(F)cc1)[Br:3]
broken Br3-H4; formed C1-Br3, C2-H4
barrier 145 ± 4 kJ/mol

Fc1ccc(/C=C/[CH:2]=[CH2:1])cc1.[BrH:3]>>Fc1ccc(/C=C/[CH2:2][CH2:1][Br:3])cc1
broken Br3-H4; formed C1-Br3, C2-H4
barrier 167 ± 4 kJ/mol

C=C/[CH:1]=[CH:2]\C=C.C[N+](=[CH2:3])[O-:4]>>C=C[C@H:1]1[C@@H:2](C=C)[O:4]N(C)[CH2:3]1
formed C1-C3, C2-O4
barrier 69 ± 3 kJ/mol

C=C/C=C\[CH:1]=[CH2:2].C=[N+:3](C)[O-:4]>>C=C/C=C\[CH:1]1[CH2:2][O:4]1.C=[N:3]C
broken N3-O4; formed C1-O4, C2-O4
barrier 216 ± 3 kJ/mol

C=C/[CH:1]=C/S(C)(=O)=[O:2].[OH2:3]>>C=C[CH:1](C=S(C)(=O)[OH:2])[OH:3]
broken O3-H4; formed C1-O3, O2-H4
barrier 154 ± 3 kJ/mol

C[C@@H](F)C1=C=[N:1][C@@H:2](O)[CH2:3][CH2:4]1>>CC(F)C(C#[N:1])=[CH2:4].O[CH:2]=[CH2:3]
broken N1-C2, C3-C4
barrier 66 ± 3 kJ/mol

C[C@@H](F)[C:1]1=C=N[C@@H:2](O)[CH2:3][CH2:4]1>>CC(F)[C:1]#C/N=[CH:2]/O.[CH2:3]=[CH2:4]
broken C1-C4, C2-C3
barrier 184 ± 3 kJ/mol

C[C@@H](F)C1=C=[N:1][C@@H:2](O)[CH2:3]C1>>CC(F)C(=C=[NH:1])C/[CH:3]=[CH:2]/O
broken N1-C2, C3-H4; formed N1-H4
barrier 230 ± 3 kJ/mol

C=C/[CH:1]=[CH:2]/CC(=O)O.[O+](=[O:3])[O-:4]>>C=C[C@H:1]1[C@H:2](CC(=O)O)[O:3]O[O:4]1
formed C1-O4, C2-O3
barrier 9 ± 2 kJ/mol

O=C(O)C/C=C/[CH:2]=[CH2:1].[O+](=[O:3])[O-:4]>>O=C(O)C/C=C/[CH:2]1[CH2:1][O:3]O[O:4]1
formed C1-O3, C2-O4
barrier 16 ± 2 kJ/mol

O=C(O)[CH2:2]/C=C/C=[CH2:1].[O+](=[O:3])[O-:4]>>O=C(O)/[CH:2]=C/C=C\[CH2:1][O:3]O[OH:4]
broken C2-H5; formed C1-O3, H5-O4
barrier 80 ± 9 kJ/mol